Calculated reactions, lowest barriers found (gas phase, no zero-point energy; reactants and products apart; closed-shell steps only; from a machine-learned potential, ±0.6 kcal/mol)

BC=C=CC=C.C1=C2CNCN2N1
  B/C=C(\C=C/C)C1NCC2=CNN21   Ea = 57.5 kcal/mol   ΔE -34.0 kcal/mol  (addition)

CC1SNN1C.CNCC(C)=S
  CNCC(C)([S-])[NH+]1SC(C)N1C   Ea = 10.6 kcal/mol   ΔE 2.6 kcal/mol  (addition)

CC[C@@]1(O)CC[C@H]1NC
  CCC(=O)C(CC)NC   Ea = 73.8 kcal/mol   ΔE -15.4 kcal/mol
  CCC1=C(NC)CC1.O   Ea = 74.8 kcal/mol   ΔE 12.9 kcal/mol  (loss of water)
  CCC1=CCC1NC.O   Ea = 75.9 kcal/mol   ΔE 18.5 kcal/mol  (loss of water)
  CCC(O)(/C=N/C)CC   Ea = 87.8 kcal/mol   ΔE -12.3 kcal/mol

NO[C@@H](C=S)[C@@H](O)F
  NO/C=C/S.O=CF   Ea = 33.2 kcal/mol   ΔE 8.0 kcal/mol
  NO/C(=C\S)C(O)F   Ea = 45.6 kcal/mol   ΔE -0.7 kcal/mol
  F.NOC(C=O)C=S   Ea = 48.6 kcal/mol   ΔE 12.0 kcal/mol  (loss of hydrogen fluoride)
  NO[C@@H]1[C@H](F)O[C@H]1S   Ea = 49.7 kcal/mol   ΔE 8.7 kcal/mol
  F.NO/C(C=S)=C\O   Ea = 58.9 kcal/mol   ΔE 7.5 kcal/mol  (loss of hydrogen fluoride)